Isomers by computed energy, eV (gas phase, no zero-point energy; best shapes found; ±0.03 eV)

| isomer | energy |
|---|---|
| FC12COCN(CN1)S2 | 0.00 |
| NCN1COC=C1SF | 0.67 |
| FSC12COCN1CN2 | 1.07 |